Calculated reaction energies (gas phase, no zero-point energy; reactants and products apart; machine-learned potential, ±0.5 kcal/mol)

C=C1C[NH:1]C(=[NH:2])O1>>C=C1C[N:1]=C([NH2:2])O1
broken N1-H3; formed N2-H3
energy change -3 kcal/mol

C=C1CN[C:1](=[NH:2])[O:3]1>>C=C(CN[C:1]#[N:2])[OH:3]
broken C1-O3, N2-H4; formed O3-H4
energy change 13 kcal/mol

C=C1C[NH:1][C:2](=N)[O:3]1>>C=C(C[N:1]=[C:2]=N)[OH:3]
broken N1-H4, C2-O3; formed O3-H4
energy change 16 kcal/mol

N=[C:3]1[NH:2]CC(=[CH2:1])[O:4]1>>N=[C:3]=[N:2]CC([CH3:1])=[O:4]
broken N2-H5, C3-O4; formed C1-H5
energy change 4 kcal/mol

C=C1C[NH:1][C:2](=[NH:3])O1>>C=C(C[NH2:1])O[C:2]#[N:3]
broken N1-C2, N3-H4; formed N1-H4
energy change 26 kcal/mol

* * *

C#C[C@:1]1([NH2:2])N2C[C@H]2C[O:3]1>>C#C[C:1](N1CC1C[OH:3])=[NH:2]
broken C1-O3, N2-H4; formed O3-H4
energy change 2 kcal/mol

N[C@@:2]1(C#[CH:1])N2C[C@H]2[CH2:4][O:3]1>>N[C:2](=C=[CH2:1])N1CC1[CH:4]=[O:3]
broken C2-O3, C4-H5; formed C1-H5
energy change 1 kcal/mol

* * *

CC1=C[O:1][N:2]=[CH:3][S:4]1>>CC(C=[O:1])=[S:4].[N:2]#[CH:3]
broken O1-N2, C3-S4
energy change -18 kcal/mol

CC1=C[O:1][N:2]=[CH:3]S1>>C/C(=C/[O-:1])[S+]=[C:3]=[NH:2]
broken O1-N2, C3-H4; formed N2-H4
energy change 13 kcal/mol

* * *

C=CP(C)[CH:3]=[S:4].C[NH:1]c1nco[c:2]1Br>>C=CP(C)[C@H:3]([C@@:2]1(Br)OC=N/C1=[N:1]\C)[SH:4]
broken N1-H5; formed C2-C3, H5-S4
energy change -24 kcal/mol

C=CP(C=S)[CH3:3].CNc1n[cH:1]o[c:2]1Br>>C=CP(C=S)[CH2:3][C:2]1(Br)O[CH2:1]N=C1NC
broken C3-H4; formed C1-H4, C2-C3
energy change -24 kcal/mol